Partners for O=C1C=C(O)C(=O)O1: lowest calculated barriers found (electronic energies, gas phase; relative to separate molecules)

- nitrone → CN1C[C@@]2(O)C(=O)OC(=O)[C@H]2O1 (barrier 66 ± 4 kJ/mol, reaction energy -87 ± 4 kJ/mol)
- hydrogen fluoride → O=C1OC(O)(F)C=C1O (barrier 167 ± 3 kJ/mol, reaction energy -3 ± 3 kJ/mol)
- borane → BC1(O)CC(=O)OC1=O (barrier 14 ± 3 kJ/mol, reaction energy -92 ± 3 kJ/mol)
- ozone → O=C1OC(=O)[C@@]2(O)OOO[C@@H]12 (barrier 35 ± 2 kJ/mol, reaction energy -177 ± 2 kJ/mol)
- methanol → COC1(O)C=C(O)C(=O)O1 (barrier 165 ± 2 kJ/mol, reaction energy -14 ± 2 kJ/mol)
- phenol → O=C1OC(=O)[C@@]2(O)[C@H]3C=C[C@](O)(C=C3)[C@@H]12 (barrier 146 ± 3 kJ/mol, reaction energy 27 ± 3 kJ/mol)
- acetic acid → CC(=O)OC1(O)OC(=O)C=C1O (barrier 59 ± 2 kJ/mol, reaction energy -4 ± 2 kJ/mol)
- 1-methoxybutadiene → C=CCC(OC)OC1=CC(=O)OC1=O (barrier 131 ± 2 kJ/mol, reaction energy -46 ± 2 kJ/mol)
- formonitrile oxide → O=C1OC(=O)[C@@]2(O)C=NO[C@@H]12 (barrier 78 ± 3 kJ/mol, reaction energy -122 ± 3 kJ/mol)
- dimethylborane → CB(C)OC1C=C(O)C(=O)O1 (barrier 37 ± 3 kJ/mol, reaction energy -181 ± 3 kJ/mol)
- hydrogen cyanide → N=CC1C(=O)OC(=O)C1=O (barrier 125 ± 3 kJ/mol, reaction energy -4 ± 3 kJ/mol)
- water → O=C(O)/C=C(/O)C(=O)O (barrier 119 ± 2 kJ/mol, reaction energy -39 ± 2 kJ/mol)
- hydrogen bromide → O=C1OC(O)(Br)C=C1O (barrier 121 ± 3 kJ/mol, reaction energy 8 ± 3 kJ/mol)
- hydrogen peroxide → O=C1OC(O)(OO)C=C1O (barrier 158 ± 2 kJ/mol, reaction energy -23 ± 2 kJ/mol)
- dimethylamine → CN(C)C(=O)/C=C(/O)C(=O)O (barrier 24 ± 3 kJ/mol, reaction energy -61 ± 3 kJ/mol)
- methylborane → CBOC(=O)/C=C(/O)C=O (barrier 70 ± 3 kJ/mol, reaction energy -129 ± 3 kJ/mol)
- hydrogen chloride → O=C1C=C(O)C(O)(Cl)O1 (barrier 97 ± 3 kJ/mol, reaction energy 12 ± 3 kJ/mol)
- phosphaethene → CPC1C(=O)OC(=O)C1=O (barrier 62 ± 3 kJ/mol, reaction energy -112 ± 3 kJ/mol)